Loss of ethanol, calculated barrier and reaction energy (gas phase, no zero-point energy; products apart, ions in contact; closed-shell steps only; from a machine-learned potential)

barrier, reaction energy in kcal/mol
CCON(C)C(C)(S)S → C=NC(C)(S)S.CCO: 61.6 ± 0.6, -15.0 ± 0.6
CCOC1(F)CC(C)=CC[SiH2]1 → CC1=CC[SiH2]C(F)=C1.CCO: 68.2 ± 0.8, 18.3 ± 0.8
CCOC(C)C1CC1 → C=CC1CC1.CCO: 69.4 ± 0.3, 18.6 ± 0.3
CC(C)(C)N(C#[S+])CO → CC(C)=NC#[S+].CCO: 71.2 ± 0.7, 8.9 ± 0.6
CCOC(C)(C=N)CC(C)C → CC(=C=N)CC(C)C.CCO: 82.0 ± 0.8, 20.9 ± 0.8